Calculated reaction path (gas phase, electronic energies; ±0.6 kcal/mol)

O=CC(/C=C\[N+](=O)[O-])C(F)(F)F → O=C/C(=C\C=[N+](\[O-])O)C(F)(F)F ([1,5] hydrogen shift)

Start (Å)
C -0.404 -0.532 -1.752
C -0.785 -0.113 -0.550
C 0.081 0.364 0.571
C 0.822 -0.790 1.259
O 0.891 -1.895 0.797
N 0.970 -0.546 -2.222
O 1.152 -1.069 -3.311
O 1.845 -0.040 -1.530
C -0.728 1.136 1.590
F 0.055 1.602 2.566
F -1.347 2.179 1.033
F -1.668 0.371 2.159
H -1.081 -0.912 -2.497
H -1.845 -0.186 -0.350
H 0.857 1.039 0.209
H 1.313 -0.524 2.206

Saddle point (Å), 30.4 kcal/mol above the start
C -0.496 -0.684 -1.630
C -0.936 -0.169 -0.456
C -0.045 0.232 0.593
C 0.792 -0.840 1.194
O 1.178 -1.817 0.594
N 0.833 -0.495 -2.045
O 1.190 -0.853 -3.139
O 1.647 0.185 -1.303
C -0.608 1.212 1.566
F 0.318 1.646 2.426
F -1.117 2.282 0.941
F -1.612 0.700 2.306
H -1.105 -1.096 -2.414
H -2.009 -0.060 -0.337
H 1.023 0.495 -0.365
H 1.074 -0.660 2.242

Product (Å), 9.6 kcal/mol from the start
C -0.356 -0.458 -1.739
C -0.754 0.166 -0.537
C -0.242 0.274 0.728
C 0.799 -0.517 1.345
O 1.539 -1.313 0.769
N 0.879 -0.688 -2.210
O 1.103 -1.128 -3.326
O 1.958 -0.313 -1.476
C -0.994 1.120 1.722
F -0.154 1.922 2.391
F -1.921 1.891 1.158
F -1.613 0.364 2.644
H -1.103 -0.671 -2.484
H -1.730 0.624 -0.658
H 1.838 -0.773 -0.585
H 0.878 -0.421 2.433

Bond lengths, start to saddle to product (Å; atoms in order): C3–H15 1.09, 1.46, 2.67; O8–H15 2.27, 1.17, 1.01


COCOCNC(C)=O → COCOC/N=C(\C)O ([1,3] hydrogen shift)

Start (Å)
C -0.063 0.895 -1.056
O -0.598 1.112 0.247
C -1.944 0.736 0.333
O -2.126 -0.648 0.310
C -1.699 -1.262 1.514
N 1.303 1.274 -1.088
C 2.339 0.499 -0.622
C 2.059 -0.971 -0.441
O 3.432 0.987 -0.416
H -0.169 -0.154 -1.328
H -0.623 1.503 -1.772
H -2.311 1.163 1.268
H -2.510 1.127 -0.515
H -0.644 -1.065 1.707
H -1.857 -2.330 1.400
H -2.288 -0.898 2.359
H 1.510 2.259 -1.075
H 2.964 -1.442 -0.077
H 1.768 -1.425 -1.388
H 1.251 -1.129 0.271

Saddle point (Å), 45.1 kcal/mol above the start
C -0.299 1.074 -0.975
O -0.824 1.352 0.318
C -2.056 0.730 0.540
O -1.936 -0.648 0.740
C -1.227 -0.950 1.930
N 1.119 1.187 -0.939
C 2.003 0.222 -0.921
C 1.818 -1.244 -1.058
O 3.159 0.769 -0.790
H -0.591 0.065 -1.280
H -0.705 1.799 -1.682
H -2.474 1.215 1.425
H -2.726 0.847 -0.314
H -0.188 -0.624 1.866
H -1.268 -2.028 2.059
H -1.694 -0.465 2.790
H 2.307 1.767 -0.784
H 2.376 -1.748 -0.273
H 2.232 -1.558 -2.014
H 0.771 -1.531 -1.007

Product (Å), 13.2 kcal/mol from the start
C -0.303 1.092 -1.071
O -0.747 1.116 0.280
C -2.013 0.537 0.419
O -1.967 -0.861 0.434
C -1.450 -1.359 1.655
N 1.076 1.496 -1.108
C 1.953 0.616 -0.853
C 1.796 -0.834 -0.520
O 3.253 0.972 -0.883
H -0.464 0.095 -1.491
H -0.886 1.814 -1.648
H -2.416 0.918 1.359
H -2.663 0.809 -0.414
H -0.447 -0.977 1.848
H -1.418 -2.441 1.572
H -2.103 -1.080 2.486
H 3.262 1.912 -1.107
H 2.436 -1.074 0.326
H 2.130 -1.433 -1.367
H 0.769 -1.084 -0.284

Changing bonds at start, saddle and product (Å; atoms numbered as listed): N6–H17 1.01, 1.33, 2.22; O9–H17 2.40, 1.31, 0.97


C=CC(C=O)N(C)C → C=CC(C[O-])=[N+](C)C ([1,2] hydrogen shift)

Start (Å)
C -1.123 2.407 -0.548
C -0.044 1.723 -0.176
C 0.182 0.287 -0.533
C 1.441 0.150 -1.384
O 2.333 0.959 -1.396
N 0.306 -0.546 0.667
C -0.951 -0.561 1.402
C 0.694 -1.911 0.345
H -1.248 3.448 -0.286
H -1.909 1.942 -1.129
H 0.740 2.191 0.403
H -0.656 -0.070 -1.161
H 1.493 -0.746 -2.025
H -0.819 -1.138 2.315
H -1.766 -1.013 0.816
H -1.240 0.451 1.667
H 0.671 -2.505 1.255
H 1.709 -1.943 -0.046
H 0.016 -2.380 -0.386

Saddle point (Å), 43.5 kcal/mol above the start
C -0.267 2.755 -0.672
C -0.201 1.698 0.151
C 0.209 0.363 -0.262
C 0.613 0.109 -1.680
O 0.946 1.016 -2.510
N 0.159 -0.637 0.639
C -0.917 -0.724 1.617
C 0.741 -1.934 0.337
H -0.529 3.722 -0.264
H -0.049 2.644 -1.724
H -0.383 1.841 1.207
H -0.590 -0.118 -1.647
H 1.017 -0.907 -1.810
H -0.539 -1.179 2.530
H -1.726 -1.346 1.221
H -1.319 0.254 1.847
H 0.830 -2.488 1.269
H 1.724 -1.815 -0.103
H 0.108 -2.508 -0.348

Product (Å), 39.5 kcal/mol from the start
C 0.036 2.764 -0.464
C 0.030 1.659 0.303
C 0.181 0.333 -0.249
C 0.821 0.112 -1.639
O 0.908 1.150 -2.433
N -0.219 -0.704 0.455
C -1.002 -0.594 1.682
C 0.092 -2.060 0.016
H 0.004 3.738 0.008
H 0.098 2.651 -1.540
H -0.028 1.747 1.381
H 0.225 -0.738 -2.055
H 1.799 -0.380 -1.357
H -0.356 -0.601 2.560
H -1.675 -1.446 1.733
H -1.591 0.315 1.668
H -0.026 -2.730 0.862
H 1.115 -2.111 -0.346
H -0.581 -2.363 -0.786

Changing bonds at start, saddle and product (Å; atoms numbered as listed): C3–H12 1.11, 1.67, 2.10; C4–H12 2.12, 1.22, 1.12